Calculated reactions, lowest barriers found (gas phase, no zero-point energy; products in contact; closed-shell steps only)

Start: CC(C)(C)/[NH+]=C\C(F)F
→ C.CC(C)=[N+]=CC(F)F: ΔE 16 ± 1 kcal/mol   barrier 74 ± 1 kcal/mol  (loss of methane)
→ CC1(C)C[NH+]1/C=C/F.F: ΔE 16 ± 1 kcal/mol   barrier 87 ± 2 kcal/mol  (loss of hydrogen fluoride)
→ C[NH+]1C(C(F)F)C1(C)C: ΔE 0 ± 1 kcal/mol   barrier 94 ± 2 kcal/mol
→ C[NH+](/C=C/F)C(C)(C)F: ΔE 7 ± 1 kcal/mol   barrier 115 ± 2 kcal/mol